Easiest reactions found, calculated (gas phase, electronic energies; reactants and products apart; closed-shell steps only; from a machine-learned potential)

From C=C(Br)C(=O)S.C=C(C)C(=O)Cl
- C=C(Br)C(=S)OC(O)(Cl)C(=C)C: Ea = 82 ± 4 kJ/mol; ΔE +26 ± 4 kJ/mol  (addition)
- C=C(CC(C)(Br)C(=O)S)C(=O)Cl: Ea = 137 ± 4 kJ/mol; ΔE -104 ± 4 kJ/mol  (addition)
- C=C(CC(O)(S)C(=C)Br)C(=O)Cl: Ea = 177 ± 4 kJ/mol; ΔE -13 ± 4 kJ/mol  (addition)

From C=N[C@H](OCN)[C@H](CC)CBr
- CCC(/C=N/C)CBr.NC=O: Ea = 177 ± 3 kJ/mol; ΔE -44 ± 3 kJ/mol
- C=O.CCC(/C=N/CN)CBr: Ea = 226 ± 3 kJ/mol; ΔE +59 ± 3 kJ/mol  (loss of formaldehyde)

From CC(C)C(=O)C1(C)CC1
- C=C(CC)C(=O)C(C)C: Ea = 304 ± 9 kJ/mol; ΔE -22 ± 2 kJ/mol
- C=C/C(C)=C(\O)C(C)C: Ea = 304 ± 2 kJ/mol; ΔE +21 ± 2 kJ/mol
- C=C.CC(=C=O)C(C)C: Ea = 354 ± 2 kJ/mol; ΔE +118 ± 2 kJ/mol  (loss of ethylene)
- C=CC.CC1(C=O)CC1: Ea = 371 ± 2 kJ/mol; ΔE +121 ± 2 kJ/mol  (loss of propene)

From NNCC1(O)N[SiH2]1
- NNC/C(O)=[NH+]/[SiH2-]: Ea = 107 ± 2 kJ/mol; ΔE -10 ± 2 kJ/mol  (ring opening)
- C=C(O)N[SiH2]NN: Ea = 122 ± 2 kJ/mol; ΔE -198 ± 2 kJ/mol
- NNCC(=O)[SiH2]N: Ea = 125 ± 2 kJ/mol; ΔE -134 ± 2 kJ/mol
- NNCC1=N[SiH2]1.O: Ea = 243 ± 2 kJ/mol; ΔE +58 ± 2 kJ/mol  (loss of water)

From CCC(=N)C(=O)N(C)OC
- C=O.CCC(=N)/C(O)=N\C: Ea = 216 ± 3 kJ/mol; ΔE -47 ± 3 kJ/mol  (loss of formaldehyde)
- C=O.CCC(=N)/C(O)=N/C: Ea = 221 ± 3 kJ/mol; ΔE -81 ± 3 kJ/mol  (loss of formaldehyde)
- C=NC(=O)C(=N)CC.CO: Ea = 278 ± 3 kJ/mol; ΔE -42 ± 3 kJ/mol  (loss of methanol)
- CCC#N.CON(C)C=O: Ea = 404 ± 3 kJ/mol; ΔE +28 ± 3 kJ/mol

From N=C(O)OCNN
- C=NN.NC(=O)O: Ea = 103 ± 2 kJ/mol; ΔE -48 ± 2 kJ/mol
- NNCOC(N)=O: Ea = 144 ± 2 kJ/mol; ΔE -74 ± 2 kJ/mol  ([1,3] hydrogen shift)
- NC1(O)NNCO1: Ea = 212 ± 2 kJ/mol; ΔE -32 ± 2 kJ/mol
- N=C(O)O[CH-]N[NH3+]: Ea = 284 ± 2 kJ/mol; ΔE +273 ± 2 kJ/mol  ([1,3] hydrogen shift)

From C[B-]1([N+]23CCC2CS3)C/C1=C/Br
- CB1C/C(=C/Br)CCC2CSN12: Ea = 210 ± 4 kJ/mol; ΔE -284 ± 4 kJ/mol

From CC=C=C(Cl)OCSN
- C/C=C(/N)C(=O)Cl.C=S: Ea = 178 ± 3 kJ/mol; ΔE -99 ± 3 kJ/mol
- C/C=C(/CSN)C(=O)Cl: Ea = 198 ± 3 kJ/mol; ΔE -190 ± 3 kJ/mol  ([1,3] shift of a group)
- CCC#CCl.NSC=O: Ea = 227 ± 3 kJ/mol; ΔE +11 ± 3 kJ/mol
- C/C=C(/Cl)[C]OCSN: Ea = 228 ± 3 kJ/mol; ΔE +131 ± 3 kJ/mol  ([1,2] shift of a group)
- CC=C=C(Cl)OC=S.N: Ea = 245 ± 3 kJ/mol; ΔE +8 ± 3 kJ/mol  (loss of ammonia)